Calculated relative energies of isomers, kJ/mol (gas phase, no zero-point energy; best shapes found; machine-learned potential)

C[C@@H]1OC(=O)C[C@@H](C)O1  0
CC(=O)OC(C)CC=O  8 ± 2
CC(=O)OC(C)/C=C/O  41 ± 2
C[C@@H]1C=CO[C@@](C)(O)O1  61 ± 2
C=C(O)OC(C)CC=O  114 ± 2

O=C1C=NC(NS)C1  0
C=NC1CC(=O)N1S  36 ± 2
O=C1CNC(N=S)C1  74 ± 9
O=C1CC2N(S)N2C1  136 ± 2
O=C1C[CH-]/[N+](=N/S)C1  164 ± 2
OC1=CC2N(S)N2C1  184 ± 2
OC1=CN2C(C1)N2S  189 ± 2